NCc1cccs1 with 6 partners: lowest computed barriers found (electronic energies, gas phase; relative to separate molecules; ±3 kJ/mol)

phosphaethene: NC[C@]12C=C[C@H](CP1)S2, barrier 60 kJ/mol, ΔE -78 kJ/mol
silane: NCC1([SiH3])C=CCS1, barrier 182 kJ/mol, ΔE -42 kJ/mol
methylborane: C[BH-]1C2CC=C(CN)[S+]12, barrier 35 kJ/mol, ΔE -87 kJ/mol
hydrogen sulfide: NCC1(S)C=CCS1, barrier 179 kJ/mol, ΔE -2 kJ/mol
nitrone: CN1C[C@]2(CN)SC=C[C@@H]2O1, barrier 89 kJ/mol, ΔE -60 kJ/mol
imidazole: NC[C@]12SC=C[C@H]1[C@@H]1C=N[C@H]2N1, barrier 141 kJ/mol, ΔE 51 kJ/mol